Calculated relative energies of isomers, eV (gas phase, no zero-point energy; best shapes found; ±0.03 eV)

| isomer | energy |
|---|---|
| C[C@@]12CC[SiH2][C@@H]1C(O)=NC2 | 0.00 |
| C=NC(O)C1=C(C)CC[SiH2]1 | 1.38 |
| C=NC(O)C(=[SiH2])/C(C)=C\C | 3.18 |